Isomers by computed energy, kJ/mol (gas phase, electronic energies; best shapes found; machine-learned potential, ±3 kJ/mol)

C=CC1=C(N)C(CF)OC1  0
C=C1CCC1(N)C(=O)CF  50
NC1(/C=C/F)CC=C1CO  111
N[C@]12CC=C1CO[C@@H]2CF  119
NC1=CC=C1COCCF  272

CCC(F)(Cl)C1=CC=CCC1  0
CCC(F)(Cl)C1=CCC=CC1  5
CC[C@](F)(Cl)[C@H]1C=CC=CC1  5
C=C1C=C[C@@H]([C@@](F)(Cl)CC)C1  6
C=C1CC=C[C@H]1[C@@](F)(Cl)CC  27
CC[C@](F)(Cl)[C@@H]1C=C[C@@H]2C[C@@H]21  57
CC[C@](F)(Cl)[C@@H]1[C@@H]2C=CC[C@@H]21  70
CC[C@](F)(Cl)[C@@H]1[C@H]2C[C@@H]3[C@H]2[C@@H]31  181

C=C(F)B(O)C(=S)OCC  0
C=C(F)B(O)C(=S)CCO  29
C=C(F)B(O)C1(S)CCO1  78
C=C(F)B1OC1(S)CCO  154

CC#C/N=C/CC(C)N  0
C=C=C=NCCC(C)N  41
C=C=[C-]/[NH+]=C/CC(C)N  178